Lowest calculated barriers found (electronic energies, gas phase; products apart; closed-shell steps only)

C[SiH2]N(C)C

| product | barrier (kcal/mol) | reaction energy (kcal/mol) |
|---|---|---|
| [CH2-][SiH2][NH+](C)C | 61.1 ± 0.4 | 48.1 ± 0.4 |
| C=[SiH]N(C)C.[H][H] | 81.5 ± 0.3 | 53.7 ± 0.4 |
| C=NC.C[SiH3] | 83.6 ± 0.4 | 37.7 ± 0.3 |
| CN1C[SiH]1C.[H][H] | 89.5 ± 0.4 | 47.2 ± 0.4 |
| C.CN1C[SiH2]1 | 94.7 ± 0.4 | 43.2 ± 0.4 |
| CN[SiH](C)C | 111.2 ± 2.0 | -17.9 ± 0.3 |